Isomers by computed energy, kcal/mol (gas phase, electronic energies; best shapes found; machine-learned potential, ±0.6 kcal/mol)

| isomer | energy |
|---|---|
| CNCC(Cl)C(F)=S | 0.0 |
| CNCS/C(F)=C/Cl | 7.8 |
| C[NH+](C[S-])/C(F)=C/Cl | 38.7 |